Calculated barriers (gas phase, no zero-point energy; relative to separate molecules; closed-shell steps only; from a machine-learned potential)

**CO[C@@H]1C[C@H](C)[C@H](F)CO1**
- CO[C@@H]1C[C@H](C)C=CO1.F: Ea = 63.8 ± 0.7 kcal/mol  (loss of hydrogen fluoride)
- COC[C@@H](F)[C@@H](C)CC=O: Ea = 75.6 ± 0.7 kcal/mol
- CO/C=C\[C@H](C)[C@H](F)CO: Ea = 79.7 ± 0.7 kcal/mol
- COC(=O)C[C@H](C)[C@@H](C)F: Ea = 91.5 ± 2.1 kcal/mol

**C=C=C(OCO)C(=N)CC**
- C=CC(=O)C(=N)CC.C=O: Ea = 34.7 ± 0.8 kcal/mol  (loss of formaldehyde)
- CC#CC(=N)CC.O=CO: Ea = 45.7 ± 0.7 kcal/mol  (loss of formic acid)
- C=C=C(O)C(=N)CC.C=O: Ea = 51.4 ± 0.7 kcal/mol  (loss of formaldehyde)
- CCC(=N)C1=C(C)OCO1: Ea = 60.5 ± 0.7 kcal/mol

**O=CSC#CBr.S=C=C1CCC1**
- O=CS/C(=C\Br)C(=S)C1=CCC1: Ea = 29.0 ± 0.8 kcal/mol  (addition)
- OC(SC#CBr)C(=S)C1=CCC1: Ea = 37.0 ± 0.9 kcal/mol  (addition)

**C=NC1NN1.S=C1CC=CS1**
- SC1(CN=C2NN2)CC=CS1: Ea = 39.0 ± 0.8 kcal/mol  (addition)
- S=C1CCC(CN=C2NN2)S1: Ea = 39.1 ± 0.8 kcal/mol  (addition)
- S=C1CC(CN=C2NN2)CS1: Ea = 39.9 ± 0.8 kcal/mol  (addition)
- C=NC1[N-]N1.S=C1CCC=[S+]1: Ea = 50.7 ± 2.2 kcal/mol  (hydrogen transfer between molecules)

**C=CO.CN=[N+]=[N-]**
- CN1N=NCC1O: Ea = 20.6 ± 0.5 kcal/mol  ([3+2] cycloaddition)
- CN1CC(O)N=N1: Ea = 21.5 ± 0.5 kcal/mol  ([3+2] cycloaddition)
- CN[N+](=[N-])CC=O: Ea = 30.5 ± 0.5 kcal/mol  (addition)
- C/N=N/N1CC1O: Ea = 37.0 ± 0.5 kcal/mol  ([2+1] cycloaddition)
- C/N=[N+](/[NH-])CC=O: Ea = 39.5 ± 0.5 kcal/mol  (addition)
- C/N=[N+](\[NH-])CC=O: Ea = 40.0 ± 0.5 kcal/mol  (addition)

**N/C(O)=C(\O)CO**
- [NH3+]/C([O-])=C(\O)CO: Ea = 39.9 ± 0.5 kcal/mol  ([1,3] hydrogen shift)
- NC(=O)C(O)CO: Ea = 45.4 ± 0.5 kcal/mol  ([1,3] hydrogen shift)
- NC(=O)/C(O)=C\O.[H][H]: Ea = 59.1 ± 0.5 kcal/mol  (loss of hydrogen)
- N=C(O)C(O)CO: Ea = 67.3 ± 0.5 kcal/mol

**CCC1(C#N)OCC1=O**
- C=C=O.CCC(=O)C#N: Ea = 54.0 ± 2.1 kcal/mol  (retro-[2+2] cycloaddition)
- CCC1=C=NC(=O)CO1: Ea = 61.9 ± 0.6 kcal/mol  ([1,3] shift of a group)
- C/C=C(\C#N)C(=O)CO: Ea = 64.5 ± 0.6 kcal/mol
- C=C.N#CC1=C(O)CO1: Ea = 66.9 ± 0.7 kcal/mol  (loss of ethylene)
- C=C.N=C=C1OCC1=O: Ea = 71.1 ± 0.6 kcal/mol  (loss of ethylene)
- CCC1(C#N)OC=C1O: Ea = 80.9 ± 0.6 kcal/mol
- CCC(=O)C#N.[C]1CO1: Ea = 83.2 ± 0.7 kcal/mol

**CBC.O/C=C/S**
- CB(C)C(O)CS: Ea = 8.5 ± 0.5 kcal/mol  (addition)
- CB[C@@H](S)[C@@H](C)O: Ea = 20.2 ± 0.5 kcal/mol
- C=CS.CB(C)O: Ea = 30.2 ± 0.5 kcal/mol
- C.CB/C(S)=C\O: Ea = 31.5 ± 0.5 kcal/mol